Lowest calculated barriers found (gas phase, electronic energies; reactants and products apart; closed-shell steps only; machine-learned potential, ±0.8 kcal/mol)

product, barrier, reaction energy (kcal/mol)

# C/C(CO)=N/N.CSNN(C)C
CO.CSN(/C(C)=N\N)N(C)C	88.6	1.5


# C[Si]1(C)CC1.NC1=CC(Cl)O1
C[Si]1(C)CCC(N)=CC(Cl)O1	34.8	-95.2